Computed reactant, transition state and product (electronic energies, gas phase; machine-learned potential, ±0.6 kcal/mol)

C=C1CC(=N)C=C(N)O1 → C=C1CC(=N)CC(=N)O1 ([1,3] hydrogen shift)

17
reactant, positions in Å
C -1.4 1.4 -1.6
C -0.9 0.7 -0.6
C -1.2 -0.8 -0.5
C 0.1 -1.5 -0.1
N 0.3 -2.7 -0.6
C 1.0 -0.7 0.7
C 0.8 0.6 0.9
N 1.5 1.4 1.8
O -0.2 1.3 0.4
H -2.0 1.0 -2.4
H -1.1 2.5 -1.7
H -1.6 -1.2 -1.3
H -1.8 -0.9 0.4
H 1.2 -3.1 -0.2
H 1.9 -1.2 1.1
H 1.5 2.3 1.6
H 2.3 1.0 2.2

17
transition state, 62.5 kcal/mol above the reactant
C -1.2 1.3 -1.9
C -0.8 0.7 -0.7
C -1.1 -0.7 -0.3
C 0.2 -1.4 0.0
N 0.3 -2.6 -0.4
C 1.1 -0.6 0.7
C 0.7 0.8 0.9
N 1.3 1.2 2.0
O -0.2 1.5 0.2
H -1.8 0.8 -2.6
H -1.0 2.4 -2.0
H -1.6 -1.2 -1.1
H -1.7 -0.7 0.6
H 1.2 -3.0 -0.1
H 2.2 -0.6 0.3
H 1.4 2.2 2.2
H 1.6 -0.0 2.0

17
product, 1.6 kcal/mol relative to the reactant
C -0.9 1.4 -1.9
C -0.7 0.8 -0.7
C -1.1 -0.6 -0.4
C 0.1 -1.4 0.2
N 0.0 -2.6 0.3
C 1.3 -0.5 0.6
C 0.8 0.8 1.1
N 1.2 1.3 2.1
O -0.1 1.5 0.3
H -1.5 0.8 -2.7
H -0.6 2.4 -2.1
H -1.5 -1.1 -1.2
H -1.8 -0.6 0.4
H 0.9 -3.0 0.7
H 1.8 -0.3 -0.3
H 0.8 2.3 2.3
H 1.9 -1.0 1.3

Bond lengths, start to saddle to product (Å; atoms in order): N8–H17 1.00, 1.32, 2.54; C6–H17 2.61, 1.51, 1.09